Computed reactions and their energies (electronic energies, gas phase; products apart; ±3 kJ/mol)

Start: NC(N)(OCO)C(=S)Br

| product | reaction energy (kJ/mol) |
|---|---|
| NC(N)=C(S)Br.O=CO | -52 |
| Br.NC1(N)OCOC1=S | -16 |
| C=O.NC(N)=C(Br)SO | +84 |
| N=C(N)C(=S)Br.OCO | +25 |
| C=O.NC(N)(O)C(=S)Br | +58 |

Start: CC1=C(/N=C(\C)OCF)C1

| product | reaction energy (kJ/mol) |
|---|---|
| C=C(/N=C1/CC1C)OCF | +13 |
| C=CC(=C)/N=C(\C)OCF | -135 |